Lowest calculated barriers found (electronic energies, gas phase; reactants and products apart; closed-shell steps only; from a machine-learned potential)

product, barrier, reaction energy (kJ/mol)

**C/C(=C/O)C(S)(CCl)NC=N**
C/C(=C/O)C([S-])(CCl)NC=[NH2+]	140 ± 3	0 ± 3  ([1,5] hydrogen shift)
C/C(=C/O)C(=S)CCl.N=CN	195 ± 3	24 ± 3
C=C1[C@@H](O)[C@H](N)N[C@@]1(S)CCl	267 ± 3	-3 ± 3
C/C(C=O)=C(\S)NC=N.CCl	269 ± 3	18 ± 3  (loss of chloromethane)

**C[C@@H]1C[C@]1([SiH3])Br**
C/C=C(/[SiH3])CBr	204 ± 9	-29 ± 2
C=C([SiH3])C(C)Br	204 ± 2	-29 ± 2
C[C@@H]1C[C@@H]1[SiH2]Br	217 ± 2	-152 ± 2
C=C(C)C([SiH3])Br	279 ± 2	-31 ± 2
Br.CC1C=C1[SiH3]	284 ± 2	167 ± 2  (loss of hydrogen bromide)
Br.CC1CC1=[SiH2]	297 ± 9	184 ± 2  (loss of hydrogen bromide)
C=CC(C)([SiH3])Br	307 ± 2	-25 ± 2

**N/C=C\C1=CN1.NC1=CNS1**
NC1=CN(C(N)/C=C2\CN2)S1	114 ± 3	-164 ± 3  (addition)

**C#CC(C)C(=N)/C(Cl)=C/C**
C/C=C(\Cl)C#N.C=C=CC	190 ± 3	43 ± 3
C#C[C@@H](C)C1=C(Cl)[C@H](C)N1	195 ± 3	75 ± 3  (ring closure (ring of 4))
C=C1N=C(/C(Cl)=C/C)C1C	369 ± 3	-32 ± 3
C#C.C=CC(=N)/C(Cl)=C/C	470 ± 3	117 ± 3  (loss of acetylene)

**CC1=CNC(=O)C1=C=O**
CC1=CN=C(O)C1=C=O	222 ± 3	47 ± 3  ([1,3] hydrogen shift)
C=C1C=[NH+]C(=O)/C1=C\[O-]	263 ± 9	112 ± 3  ([1,4] hydrogen shift)
CC1(C=N)C(=O)C1=C=O	269 ± 3	238 ± 3  ([3,3] sigmatropic shift)
CC(=C=C=O)CN=C=O	296 ± 3	138 ± 3
CC(C=N)=C1C(=O)C1=O	330 ± 9	304 ± 3  ([1,5] shift of a group)
CC1=C(C=O)C(=O)N=C1	415 ± 3	64 ± 3  ([1,5] hydrogen shift)

**C[C@@H]1[C@H](S)[C@@]12[C@@H](Cl)P2C**
C[C@H]1/C(=C\P(C)Cl)[C@H]1S	224 ± 9	-60 ± 3
C=P[C@]1(CCl)[C@H](C)[C@@H]1S	240 ± 9	2 ± 3
C[C@@H]1C=C1[C@@H](Cl)P(C)S	278 ± 9	25 ± 3

**BrC1C=C2SCN=C21**
C=N[C@@]12C(=S)[C@@H]1[C@H]2Br	142 ± 3	118 ± 2  ([3,3] sigmatropic shift)
Br/C=C/C1=C=NCS1	179 ± 2	154 ± 9  (ring opening)
C=NC1C(=S)C=C1Br	328 ± 2	42 ± 2
BrC1CC2=C1N=CS2	359 ± 2	-62 ± 2  ([1,5] hydrogen shift)
BrC1=CC2=C1NCS2	391 ± 3	184 ± 2  ([1,5] hydrogen shift)
Br[C@@H]1[C@H]2N3CS[C][C@]123	409 ± 2	273 ± 2

**ClC1=C[C@@H]2C[C@]2(Cl)C1**
C=C1CC(Cl)=CC1Cl	175 ± 9	-32 ± 2
ClC1=CC(Cl)CC=C1	225 ± 2	-56 ± 2
C=C(Cl)/C=C\C(=C)Cl	231 ± 2	51 ± 2
ClC1=CC(Cl)C=CC1	236 ± 2	-57 ± 2
ClC1=CC=CC(Cl)C1	261 ± 2	-60 ± 2
CC1(Cl)C=CC(Cl)=C1	438 ± 9	-38 ± 2

**O=C1OC2=COC12**
O=CC1=CC(=O)O1	74 ± 1	-245 ± 1  (ring opening)
O=C=COC=C=O	84 ± 1	-114 ± 1
C#COC(=O)C=O	192 ± 8	-157 ± 1

**OC1OCNC2=C1C2**
C=O.N=C1C/C1=C\O	115 ± 2	49 ± 2  (retro-[4+2] cycloaddition)
O=CC1=C(NCO)C1	170 ± 2	-75 ± 2
C1=C2CC2=NCO1.O	220 ± 2	69 ± 2  (loss of water)
C=NC1=C(C(O)O)C1	259 ± 3	3 ± 3

**C=C1CCOCC1=O**
C=C1CCOC=C1O	294 ± 1	22 ± 1  ([1,3] hydrogen shift)
C=C(O)C(=C)CC=O	317 ± 2	26 ± 1

**CC(S)N1C=CSN=C1F**
CC=S.FC1=NSC=CN1	185 ± 3	83 ± 3
CC=S.FC1=NSCC=N1	195 ± 3	76 ± 3
C=CS.FC1=NC=CSN1	214 ± 3	112 ± 3
C=CS.FC1=NSCC=N1	228 ± 3	87 ± 3
CC(S)/N=C/C=S.N#CF	249 ± 3	165 ± 3  (retro-[4+2] cycloaddition)
C.FC1=NSC=CN1C=S	359 ± 9	39 ± 3  (loss of methane)